Calculated start, saddle point and product (gas phase, electronic energies; from a machine-learned potential, ±1.4 kJ/mol)

C=C(CC)C(=O)OC → C/C=C1/CC1(O)OC

18
reactant, positions in Å
C -1.730 -0.431 -0.879
C -0.811 -0.062 0.019
C -1.058 0.964 1.085
C -0.303 2.264 0.823
C 0.549 -0.669 0.011
O 1.362 -0.497 0.888
O 0.786 -1.436 -1.065
C 2.077 -2.050 -1.078
H -2.721 -0.001 -0.853
H -1.510 -1.163 -1.640
H -0.748 0.557 2.048
H -2.130 1.157 1.137
H -0.500 2.990 1.610
H 0.770 2.086 0.789
H -0.612 2.703 -0.126
H 2.131 -2.595 -2.012
H 2.183 -2.724 -0.231
H 2.856 -1.294 -1.028

18
transition state, 334 kJ/mol above the reactant
C -1.844 -0.950 -0.619
C -1.013 0.120 -0.208
C -1.262 1.266 0.519
C -0.262 2.379 0.705
C 0.306 -0.454 -0.168
O 1.026 -0.374 0.930
O 0.863 -1.055 -1.178
C 2.023 -1.865 -0.912
H -2.870 -1.009 -0.285
H -1.443 -1.750 -1.216
H 0.447 0.113 1.548
H -2.296 1.494 0.737
H -0.102 2.656 1.753
H 0.715 2.126 0.288
H -0.584 3.289 0.194
H 2.290 -2.293 -1.870
H 1.766 -2.646 -0.200
H 2.829 -1.253 -0.522

18
product, 207 kJ/mol relative to the reactant
C -1.070 -1.246 0.199
C -0.890 0.226 0.220
C -1.420 1.436 0.221
C -0.609 2.695 0.224
C 0.306 -0.606 0.227
O 1.017 -0.800 1.408
O 1.083 -0.609 -0.916
C 1.671 -1.878 -1.169
H -1.401 -1.740 1.102
H -1.384 -1.698 -0.734
H 1.530 -0.004 1.568
H -2.500 1.536 0.216
H -0.838 3.303 1.100
H 0.455 2.471 0.222
H -0.832 3.300 -0.655
H 2.243 -1.776 -2.085
H 0.899 -2.639 -1.300
H 2.329 -2.173 -0.352

Bond lengths, start to saddle to product (Å; atoms in order): C3-H11 1.09, 2.30, 3.55; C1-C5 2.46, 2.25, 1.52; O6-H11 2.63, 0.98, 0.96